Calculated reactions (electronic energies, gas phase)

reactant: CC(=O)OC1C/C1=C(\C)Br
product: CC(=O)O.CC(Br)=C1C=C1
barrier: 53.7 ± 0.7 kcal/mol

reactant: CC(=O)OC1C/C1=C(\C)Br
product: CC(=O)OC(C)(Br)C1=CC1
barrier: 54.0 ± 0.7 kcal/mol

reactant: CC(=O)OC1C/C1=C(\C)Br
product: C=C(Br)/C(C)=C\OC(C)=O
barrier: 55.0 ± 2.1 kcal/mol